Lowest calculated barriers found (electronic energies, gas phase; products in contact; ±0.7 kcal/mol)

C/C=C(/C)C(N)OC(=O)Br
→ C/C=C(/C)C=[NH2+].O=C=O.[Br-]: Ea = 11.7 kcal/mol   ΔE -13.4 kcal/mol